Lowest calculated barriers found (electronic energies, gas phase; from a machine-learned potential, ±3 kJ/mol)

reactant: N#CN1C=NC(BN)=C=N1
product: N#C/N=C/N=C(/BN)C#N
barrier: 20 kJ/mol
reaction energy: -242 kJ/mol

reactant: N#CN1C=NC(BN)=C=N1
product: N#Cc1nncnc1BN
barrier: 272 kJ/mol
reaction energy: -272 kJ/mol